Addition, calculated barrier (electronic energies, gas phase; relative to separate molecules; from a machine-learned potential, ±4 kJ/mol)

(barrier; kJ/mol)
CC/C(Cl)=C/N.OCC(=S)CO>>CC[C@H](Cl)[C@@H](N)OCC(=S)CO  157
CP1OC1(O)S.O=C1CC=C1F>>CP1O[C@]1(O)S[C@@H]1CC(O)=C1F  197
CC/C=C(/N)O.O=c1ocns1>>CC[C@H](C(N)=O)[C@@]1(O)OC=NS1  38
C/C=C(\Cl)N=O.C=CP>>C=CC(Cl)(CCP)N=O  149